Computed reactant, transition state and product (electronic energies, gas phase; ±0.6 kcal/mol)

CNC1=NC(Cl)=CNC1 → C/N=C1\CNC=C(Cl)N1 ([1,3] hydrogen shift)

Start (Å)
C 1.63 -1.32 -1.60
N 0.28 -1.39 -1.06
C -0.27 -0.35 -0.36
N -1.52 -0.08 -0.51
C -2.04 0.87 0.36
Cl -3.61 1.48 -0.06
C -1.45 1.22 1.51
N -0.20 0.66 1.78
C 0.61 0.42 0.60
H 1.72 -0.61 -2.42
H 1.92 -2.31 -1.95
H 2.33 -1.04 -0.81
H -0.40 -1.79 -1.70
H -1.91 1.84 2.25
H 0.31 1.11 2.53
H 0.93 1.35 0.11
H 1.49 -0.15 0.88

Saddle point (Å), 45 kcal/mol above the start
C 1.61 -1.60 -1.58
N 0.28 -1.18 -1.20
C -0.03 -0.17 -0.43
N -1.33 0.06 -0.64
C -2.03 0.76 0.33
Cl -3.66 1.15 -0.04
C -1.45 1.12 1.49
N -0.13 0.71 1.75
C 0.74 0.62 0.58
H 1.89 -1.20 -2.55
H 1.65 -2.68 -1.63
H 2.35 -1.26 -0.85
H -1.06 -0.99 -1.43
H -1.98 1.65 2.26
H 0.30 1.21 2.51
H 0.97 1.61 0.14
H 1.67 0.13 0.85

Product (Å), 3 kcal/mol from the start
C 1.84 -1.52 -1.39
N 0.43 -1.20 -1.36
C -0.04 -0.32 -0.57
N -1.39 -0.03 -0.67
C -2.05 0.71 0.31
Cl -3.67 1.12 -0.05
C -1.44 1.06 1.45
N -0.13 0.61 1.67
C 0.67 0.54 0.45
H 2.27 -1.16 -2.32
H 1.95 -2.60 -1.37
H 2.43 -1.11 -0.56
H -1.93 -0.58 -1.31
H -1.94 1.63 2.21
H 0.34 1.13 2.39
H 0.84 1.52 -0.00
H 1.64 0.10 0.69

Bond lengths, start to saddle to product (Å; atoms in order): N2-H13 1.01, 1.37, 2.44; N4-H13 2.36, 1.34, 1.01